Lowest calculated barriers found (gas phase, electronic energies; reactants and products apart; closed-shell steps only; machine-learned potential)

Reactions of C=C(C)C1CN=CCC1=O

| product | barrier (eV) | reaction energy (eV) |
|---|---|---|
| C=C(C)C1=C(O)CC=NC1 | 3.07 ± 0.03 | 0.15 ± 0.03 |
| C=C(C)C=C=O.C=CN=C | 3.24 ± 0.03 | 1.93 ± 0.03 |
| C=C(C)C(=C=O)C/N=C\C | 3.73 ± 0.03 | 0.92 ± 0.03 |


Reactions of CS(=O)C1=CC(=O)OC1=O.F

| product | barrier (eV) | reaction energy (eV) |
|---|---|---|
| C[S+](O)C1=C([O-])OC(=O)C1F | 0.81 ± 0.03 | 0.24 ± 0.03 |
| CSO.O=C1C=C(F)C(=O)O1 | 1.39 ± 0.03 | 0.36 ± 0.03 |
| CS(=O)/C(=C/C(=O)F)C(=O)O | 1.47 ± 0.03 | -0.18 ± 0.03 |
| CS(=O)C1=CC(O)(F)OC1=O | 1.68 ± 0.03 | -0.12 ± 0.03 |
| CS(=O)/C(=C/C(=O)O)C(=O)F | 1.79 ± 0.03 | -0.15 ± 0.03 |


Reactions of COC1=CC(=O)OC1=O.[SiH4]

| product | barrier (eV) | reaction energy (eV) |
|---|---|---|
| COC1=CC(=O)OC1O[SiH3] | 1.73 ± 0.03 | -1.42 ± 0.03 |
| CO/C(C=O)=C/C(=O)O[SiH3] | 1.88 ± 0.03 | -1.03 ± 0.03 |
| CO/C(=C/C(=O)[SiH3])C(=O)O | 2.70 ± 0.03 | 0.14 ± 0.03 |
| COC1C=C(O[SiH3])OC1=O | 2.92 ± 0.04 | -0.94 ± 0.03 |


Reactions of O=CC(Cl)=C=NOCNCO

| product | barrier (eV) | reaction energy (eV) |
|---|---|---|
| N#CC(Cl)(C=O)OCNCO | 1.12 ± 0.09 | -2.07 ± 0.03 |
| C=NCO.O=CC(Cl)=C=NO | 1.88 ± 0.04 | 0.91 ± 0.03 |


Reactions of CCN=C=C=NC=O

| product | barrier (eV) | reaction energy (eV) |
|---|---|---|
| C=C.N#C/C=N/C=O | 1.20 ± 0.03 | -0.70 ± 0.02 |
| CC=[N+]=C=C/N=C\[O-] | 1.64 ± 0.03 | -0.21 ± 0.02 |
| CCN=C=C=N.[C-]#[O+] | 2.22 ± 0.03 | 0.04 ± 0.02 |
| CC/N=C1/[C]OC=N1 | 2.47 ± 0.02 | 0.39 ± 0.02 |


Reactions of Br.CP(C)C1=CC(=O)OC1=O

| product | barrier (eV) | reaction energy (eV) |
|---|---|---|
| CP(C)C1=CC(O)(Br)OC1=O | 0.84 ± 0.03 | 0.12 ± 0.03 |
| CP(C)(Br)=C1CC(=O)OC1=O | 1.04 ± 0.04 | -1.03 ± 0.03 |
| CP(C)C1=CC(=O)OC1(O)Br | 1.08 ± 0.03 | 0.03 ± 0.03 |
| CP(C)/C(=C/C(=O)Br)C(=O)O | 1.34 ± 0.03 | 0.02 ± 0.03 |
| CP(C)/C(=C/C(=O)O)C(=O)Br | 1.34 ± 0.03 | -0.04 ± 0.03 |
| CP(C)C1(Br)CC(=O)OC1=O | 1.81 ± 0.04 | -0.60 ± 0.03 |


Reactions of CS(=O)/C=N/O

| product | barrier (eV) | reaction energy (eV) |
|---|---|---|
| C[S+](O)/[C-]=N/O | 1.91 ± 0.02 | 1.45 ± 0.02 |
| [CH2-][S+](O)/C=N/O | 2.25 ± 0.02 | 1.22 ± 0.02 |
| C[S+](O)/C=N/[O-] | 2.56 ± 0.02 | 1.08 ± 0.02 |


Reactions of C=[N+](C)[O-].O=C1C=C(C(=O)O)C(=O)O1

| product | barrier (eV) | reaction energy (eV) |
|---|---|---|
| CN1C[C@]2(C(=O)O)C(=O)OC(=O)[C@@H]2O1 | 0.17 ± 0.04 | -1.29 ± 0.04 |